Computed activation energies (gas phase, no zero-point energy; relative to separate molecules)

product, barrier (kJ/mol)

# C=C(C)[C@@H]1O[C@H](P)C1=N
CC(C)=COC(P)C#N	161 ± 3
C=C(C)C(O)C(=N)C=P	208 ± 3
CC1=COC(P)C(=N)C1	270 ± 3
C=C(C)COC(P)C#N	345 ± 3


# C=C1C(=N)P1N.C=C[C@@]12C[C@@H]1O2
NP1C2=C1NC[C@H]([C@@]13C[C@@H]1O3)C2	111 ± 4


# C=CC1COC=C1O
C[C@H]1[C@@H]2CO[C@H]1C2=O	153 ± 2
C=CC1COCC1=O	270 ± 1
C#C.OC1=CCOC1	314 ± 1